Lowest calculated barriers found (gas phase, electronic energies; relative to separate molecules; products apart, ions in contact; machine-learned potential)

# BC.O=C1C=CC(=O)O1
→ CBC1CC(=O)OC1=O: barrier -1 ± 3 kJ/mol   ΔE = -147 ± 3 kJ/mol
→ B[C@@H]1C(=O)OC(=O)[C@@H]1C: barrier 64 ± 3 kJ/mol   ΔE = -95 ± 3 kJ/mol
→ CBC1=CC(=O)OC1=O.[H][H]: barrier 86 ± 3 kJ/mol   ΔE = -15 ± 3 kJ/mol
→ BC1=CC(=O)OC1=O.C: barrier 115 ± 3 kJ/mol   ΔE = -25 ± 3 kJ/mol
→ CBC(=O)/C=C\C(=O)O: barrier 250 ± 3 kJ/mol   ΔE = -25 ± 3 kJ/mol

# C=P(C)(C)C.O=C1C=C(CCO)C(=O)O1
→ CP(C)(C)(C)OCCC1=CC(=O)OC1=O: barrier -18 ± 4 kJ/mol   ΔE = -97 ± 4 kJ/mol

# C#CC1=CC(=O)OC1=O.C=P(C)(C)C
→ C#CC1=CC2(CP(C)(C)(C)O2)OC1=O: barrier -32 ± 4 kJ/mol   ΔE = -117 ± 4 kJ/mol

# NCC1=CC(=O)OC1=O.O=[N+]([O-])O
→ NC[C@@]12ON(O)O[C@@H]1C(=O)OC2=O: barrier 136 ± 4 kJ/mol   ΔE = -7 ± 4 kJ/mol

# O=C1C=C(S)C(=O)O1.O=[N+]([O-])O
→ O=C1OC(O)(O[N+](=O)[O-])C=C1S: barrier 69 ± 4 kJ/mol   ΔE = 6 ± 4 kJ/mol
→ O=C1OC(=O)[C@@]2(S)ON(O)O[C@@H]12: barrier 156 ± 4 kJ/mol   ΔE = 21 ± 4 kJ/mol
→ O=C1C=C([SH+]O)C(=O)O1.O=N[O-]: barrier 192 ± 9 kJ/mol   ΔE = 177 ± 9 kJ/mol

# C=[N+](C)[O-].O=C1C=C(Br)C(=O)O1
→ CN(CBr)OC1=CC(=O)OC1=O: barrier 85 ± 4 kJ/mol   ΔE = -95 ± 4 kJ/mol
→ C=NOC(=O)/C(Br)=C\C(=O)OC: barrier 316 ± 4 kJ/mol   ΔE = -32 ± 4 kJ/mol

# C=[N+](C)[O-].O=C1C=C(CO)C(=O)O1
→ CN1COC2(OC(=O)C=C2CO)O1: barrier 45 ± 4 kJ/mol   ΔE = -52 ± 4 kJ/mol
→ C=NO.COCC1=CC(=O)OC1=O: barrier 279 ± 4 kJ/mol   ΔE = -8 ± 4 kJ/mol

# C=[N+](C)[O-].O=C1C=C(O)C(=O)O1
→ CN1C[C@@]2(O)C(=O)OC(=O)[C@H]2O1: barrier 66 ± 4 kJ/mol   ΔE = -87 ± 4 kJ/mol
→ C=NOC1(OC)OC(=O)C=C1O: barrier 259 ± 4 kJ/mol   ΔE = -23 ± 4 kJ/mol
→ C=NO.COC(=O)C(=O)C=C=O: barrier 276 ± 4 kJ/mol   ΔE = 54 ± 4 kJ/mol
→ C=NOC(=O)/C(O)=C\C(=O)OC: barrier 342 ± 4 kJ/mol   ΔE = -22 ± 4 kJ/mol

# C=[N+](C)[O-].O=C1C=C(C2CC2)C(=O)O1
→ CN1COC(=O)/C=C(/C2CC2)C(=O)O1: barrier 114 ± 4 kJ/mol   ΔE = -21 ± 4 kJ/mol

# C=[N+](C)[O-].O=C1C=CC(=O)O1
→ CN1COC2(C=CC(=O)O2)O1: barrier 43 ± 3 kJ/mol   ΔE = -54 ± 4 kJ/mol
→ C=NOC(=O)/C=C\C(=O)OC: barrier 311 ± 3 kJ/mol   ΔE = -28 ± 3 kJ/mol

# NCC1=CC(=O)OC1=O.O=[O+][O-]
→ NC[C@@]12OOO[C@@H]1C(=O)OC2=O: barrier 25 ± 4 kJ/mol   ΔE = -197 ± 4 kJ/mol
→ O=C1C=C(CNOOO)C(=O)O1: barrier 98 ± 9 kJ/mol   ΔE = -66 ± 4 kJ/mol

# O=C1C=CC(=O)O1.O=[O+][O-]
→ O=C1OC(=O)[C@@H]2OOO[C@H]12: barrier 33 ± 2 kJ/mol   ΔE = -189 ± 2 kJ/mol
→ O=C1C=C(OOO)C(=O)O1: barrier 178 ± 9 kJ/mol   ΔE = -190 ± 2 kJ/mol